Lowest calculated barriers found (electronic energies, gas phase; from a machine-learned potential)

C#C/C(O)=C/C(=O)CC1CCC1

| product | reaction energy (kcal/mol) | barrier (kcal/mol) | kind |
|---|---|---|---|
| C#CC(=O)/C=C(\O)CC1CCC1 | -0.2 ± 0.5 | 4.3 ± 0.5 | [1,5] hydrogen shift |
| C#C/C(O)=C/C(=O)CC(C)C=C | -4.1 ± 0.5 | 78.8 ± 2.1 |  |